Lowest calculated barriers found (electronic energies, gas phase; products apart; ±0.6 kcal/mol)

Reactant: CSCN(C#[NH+])[BH-](C)C
Product: CSCN(C=N)B(C)C
Barrier: 11.9 kcal/mol
Reaction energy: -47.6 kcal/mol

Reactant: CSCN(C#[NH+])[BH-](C)C
Product: C=[N+](C#N)[BH-](C)C.CS
Barrier: 33.1 kcal/mol
Reaction energy: 18.3 kcal/mol

Reactant: CSCN(C#[NH+])[BH-](C)C
Product: C=S.C=[N+](C=N)[BH-](C)C
Barrier: 47.3 kcal/mol
Reaction energy: 23.5 kcal/mol